Computed reactant, transition state and product (gas phase, electronic energies; ±3 kJ/mol)

C=C1[SiH2]CC(=O)CN1C → C=C1CN(C)C(=C)[SiH2]O1 ([1,3] shift of a group)

Reactant (Å):
C 2.2 -0.6 -0.4
C 0.9 -0.3 0.0
Si 0.7 0.1 1.8
C -0.9 1.2 1.8
C -1.8 0.6 0.8
O -2.9 0.3 1.1
C -1.3 0.4 -0.6
N -0.2 -0.6 -0.7
C -0.0 -1.0 -2.1
H 3.0 -0.4 0.2
H 2.4 -0.9 -1.4
H 0.4 -1.1 2.6
H 1.8 0.8 2.3
H -0.5 2.2 1.4
H -1.3 1.4 2.7
H -1.0 1.4 -1.0
H -2.1 0.1 -1.2
H -1.0 -1.2 -2.5
H 0.6 -1.9 -2.1
H 0.5 -0.3 -2.7

Transition state (Å), 155 kJ/mol above it:
C 2.0 -1.0 -0.2
C 0.7 -0.6 0.1
Si 0.3 -0.1 1.8
C -0.9 1.7 1.5
C -1.4 0.7 0.8
O -1.7 -0.4 1.5
C -1.3 0.6 -0.7
N -0.3 -0.5 -0.9
C -0.0 -0.8 -2.3
H 2.7 -1.1 0.6
H 2.3 -1.3 -1.2
H 0.1 -1.1 2.9
H 1.5 0.7 2.3
H -0.4 2.6 1.1
H -1.1 1.8 2.6
H -1.0 1.5 -1.1
H -2.2 0.3 -1.1
H -0.9 -0.7 -2.9
H 0.4 -1.8 -2.4
H 0.7 -0.0 -2.7

Product (Å), at -35 kJ/mol:
C 2.2 -1.0 -0.1
C 0.9 -0.7 0.2
Si 0.2 -0.7 1.9
C -1.4 2.3 1.1
C -1.3 1.0 0.8
O -1.2 0.1 1.8
C -1.2 0.5 -0.6
N -0.2 -0.6 -0.8
C 0.2 -0.8 -2.2
H 2.9 -1.1 0.7
H 2.5 -1.1 -1.1
H -0.0 -2.1 2.4
H 1.2 -0.0 2.8
H -1.5 3.0 0.3
H -1.5 2.6 2.1
H -0.9 1.3 -1.2
H -2.1 0.1 -0.9
H -0.8 -0.8 -2.7
H 0.7 -1.8 -2.3
H 0.8 -0.0 -2.6

Bond lengths, start to saddle to product (Å; atoms in order): Si3-C4 1.88, 2.18, 3.54; Si3-O6 3.65, 2.01, 1.66


C=C(CCC)CCCl → C=CC(=C)CCC.Cl (loss of hydrogen chloride)

Reactant (Å):
C 0.8 -1.5 -0.1
C 0.1 -0.5 0.4
C -0.5 0.6 -0.4
C -0.1 0.7 -1.8
C 1.3 1.2 -2.0
C -0.1 -0.5 1.9
C -1.5 -0.8 2.4
Cl -2.6 0.6 2.3
H 1.2 -2.3 0.5
H 1.0 -1.6 -1.2
H -1.6 0.5 -0.3
H -0.3 1.6 0.1
H -0.2 -0.2 -2.3
H -0.8 1.4 -2.3
H 1.6 1.3 -3.1
H 2.1 0.5 -1.6
H 1.5 2.2 -1.6
H 0.6 -1.2 2.4
H 0.2 0.5 2.3
H -1.5 -1.1 3.4
H -1.9 -1.6 1.8

Transition state (Å), 237 kJ/mol above it:
C 1.3 -1.5 -0.1
C 0.2 -0.8 0.4
C -0.7 -0.0 -0.5
C -0.3 0.2 -1.9
C 0.8 1.3 -2.1
C -0.1 -0.8 1.8
C -1.3 -0.3 2.4
Cl -0.5 1.9 3.1
H 1.9 -2.0 0.6
H 1.6 -1.5 -1.1
H -1.7 -0.5 -0.5
H -0.9 1.0 -0.0
H 0.0 -0.7 -2.4
H -1.1 0.6 -2.5
H 1.1 1.4 -3.1
H 1.7 1.0 -1.5
H 0.5 2.2 -1.7
H 0.5 -1.5 2.4
H 0.1 0.3 2.3
H -1.6 -0.5 3.4
H -2.0 0.2 1.8

Product (Å), at 41 kJ/mol:
C 1.3 -1.4 -0.0
C 0.1 -0.9 0.4
C -0.8 -0.1 -0.5
C -0.3 0.3 -1.9
C 0.8 1.3 -1.8
C -0.3 -1.1 1.8
C -1.5 -0.7 2.3
Cl 0.6 2.4 2.2
H 1.9 -2.0 0.7
H 1.7 -1.3 -1.0
H -1.7 -0.7 -0.6
H -1.1 0.8 -0.0
H 0.1 -0.6 -2.4
H -1.1 0.6 -2.5
H 1.2 1.6 -2.8
H 1.7 1.0 -1.2
H 0.4 2.3 -1.4
H 0.4 -1.7 2.4
H 0.1 1.2 2.3
H -1.7 -0.9 3.3
H -2.2 -0.1 1.7

Changing bonds at start, saddle and product (Å; atoms numbered as listed): C6-H19 1.09, 1.25, 2.43; C7-Cl8 1.79, 2.48, 3.69; Cl8-H19 2.82, 1.90, 1.28


C#CN1C/C1=C1\OC1=C → C#CN1C(=C)C12OC2=C ([1,3] shift of a group)

Reactant (Å):
C -1.2 1.5 2.5
C -1.4 0.7 1.6
N -1.7 -0.1 0.6
C -1.5 -1.6 0.8
C -0.6 -0.8 -0.1
C 0.5 -0.5 -0.8
O 1.5 -1.3 -1.4
C 1.5 0.1 -1.5
C 2.2 1.0 -2.1
H -1.0 2.1 3.3
H -1.1 -1.9 1.7
H -2.2 -2.2 0.3
H 1.8 2.1 -2.0
H 3.0 0.8 -2.7

Transition state (Å), 98 kJ/mol above it:
C -0.9 1.7 2.5
C -1.2 1.0 1.5
N -1.6 0.2 0.5
C -1.3 -1.9 0.7
C -0.7 -0.8 0.1
C 0.4 -0.6 -0.7
O 1.3 -1.3 -1.4
C 1.3 0.1 -1.5
C 2.0 1.0 -2.0
H -0.7 2.4 3.2
H -1.5 -1.9 1.8
H -1.8 -2.7 0.1
H 1.7 2.1 -1.9
H 2.8 0.8 -2.7

Product (Å), at -27 kJ/mol:
C -1.5 2.2 1.1
C -1.4 1.2 0.5
N -1.3 0.0 -0.2
C -0.9 -2.1 1.3
C -0.7 -1.2 0.4
C -0.0 -0.5 -0.7
O 0.3 -0.7 -2.0
C 1.2 0.0 -1.2
C 2.3 0.7 -1.3
H -1.7 3.1 1.6
H -1.7 -2.0 2.0
H -0.2 -2.9 1.4
H 2.7 1.2 -0.4
H 2.8 0.7 -2.2

Bond lengths, start to saddle to product (Å; atoms in order): N3-C4 1.51, 2.20, 2.60; N3-C6 2.56, 2.43, 1.45